Computed reactions, easiest found (gas phase, no zero-point energy; reactants and products apart; closed-shell steps only; machine-learned potential)

reactant: C=C(SC)SNOC
product: CO[N-]S/C(C)=[S+]\C
barrier: 38.4 ± 0.6 kcal/mol
reaction energy: 14.9 ± 0.6 kcal/mol

reactant: C=C(SC)SNOC
product: COC/C(S[NH-])=[S+]/C
barrier: 50.3 ± 2.1 kcal/mol
reaction energy: -15.2 ± 0.6 kcal/mol

reactant: C=C(SC)SNOC
product: CCC(=S)SC.N=O
barrier: 80.3 ± 0.6 kcal/mol
reaction energy: 1.2 ± 0.6 kcal/mol

reactant: CC/C(OC)=C(C)\C=C/[SiH2]N
product: CC[C@H](OC)[C@]1(C)C=C[SiH2]N1
barrier: 70.3 ± 0.8 kcal/mol
reaction energy: -10.7 ± 0.8 kcal/mol

reactant: CC/C(OC)=C(C)\C=C/[SiH2]N
product: CC/C(OC)=C(/C)CC1N[SiH2]1
barrier: 85.3 ± 0.8 kcal/mol
reaction energy: 30.2 ± 0.8 kcal/mol

reactant: C[C@H]1C=C[C@@H](Cl)[C@@]1(C)N
product: CC(=N)C(C)C/C=C/Cl
barrier: 64.8 ± 0.7 kcal/mol
reaction energy: 13.8 ± 0.6 kcal/mol

reactant: C[C@H]1C=C[C@@H](Cl)[C@@]1(C)N
product: C=C1[C@@H](C)C=C[C@H]1Cl.N
barrier: 73.6 ± 0.6 kcal/mol
reaction energy: 18.2 ± 0.6 kcal/mol

reactant: C[C@H]1C=C[C@@H](Cl)[C@@]1(C)N
product: C[C@H]1[C@@H]2C[C@@H](Cl)[C@@]1(C)N2
barrier: 76.2 ± 2.1 kcal/mol
reaction energy: 13.7 ± 0.6 kcal/mol

reactant: C[C@H]1C=C[C@@H](Cl)[C@@]1(C)N
product: C[C@H]1C[C@H]2N[C@]1(C)[C@@H]2Cl
barrier: 87.6 ± 0.6 kcal/mol
reaction energy: 16.4 ± 0.6 kcal/mol

reactant: C[C@H]1C=C[C@@H](Cl)[C@@]1(C)N
product: CC/C=C\C(Cl)C(C)=N
barrier: 100.2 ± 0.6 kcal/mol
reaction energy: 13.4 ± 0.6 kcal/mol

reactant: C=C(S)ONC.CC(S)SC=O
product: CNOC(=S)C[C@H](O)S[C@H](C)S
barrier: 17.5 ± 0.8 kcal/mol
reaction energy: -23.0 ± 0.8 kcal/mol